Isomers, calculated energies in eV (gas phase, electronic energies; best shapes found; from a machine-learned potential, ±0.03 eV)

isomer,energy
C#C[C@]1(C)O[C@H](C)[C@H](C)[C@H]1N,0.00
C#CC(=C)[C@H](N)[C@@H](C)[C@@H](C)O,0.38
C#C[C@H](C)O[C@H](C)[C@H](C)C=N,0.65

---

isomer,energy
CC(=C=O)C(C)C(F)(F)Cl,0.00
COC#CC(C)C(F)(F)Cl,1.77
COC#CC(F)(F)C(C)Cl,1.87

---

isomer,energy
O=P(O)(O)OP(=O)(O)OCF,0.00
O=P([O-])(OCF)O[P+](O)(O)O,0.44
O=P1(O)OCOP(O)(O)(F)O1,0.49
O=P1(O)OC(F)P(O)(O)(O)O1,1.29
O=P(O)(O)[OH+]P(=O)([O-])OCF,1.48
O=P(O)(O)OP1(O)(O)OC1F,2.26

---

isomer,energy
SSN1COCN1,0.00
[S-]S[NH+]1COCN1,0.67
C=[NH+]N(CO)S[S-],1.06